Calculated reactions, lowest barriers found (electronic energies, gas phase; ±0.03 eV)

Reactions of C=C=C1NC(C)COC1=O
1. C#CC1=C(O)OCC(C)N1; energy change 0.80 eV, activation energy 2.24 eV
2. C=CC1=NC(C)COC1=O; energy change -0.86 eV, activation energy 2.35 eV
3. C=CCOC(=O)C(=N)C=C; energy change -0.15 eV, activation energy 2.50 eV
4. C=CC(=C=O)NC(C)C=O; energy change 0.48 eV, activation energy 2.85 eV
5. C=C=C(C=O)NC(C)C=O; energy change 0.59 eV, activation energy 3.33 eV
6. C=C=C(NC(=C)C)C(=O)O; energy change -0.10 eV, activation energy 3.41 eV
7. C=C=C(/N=C/C)C(=O)OC; energy change 0.48 eV, activation energy 4.88 eV